Addition, calculated (gas phase, no zero-point energy; relative to separate molecules; closed-shell steps only)

(barrier; kcal/mol)
C=CN(C)C.NC(=O)CC(=O)F → CC(NC(=O)CC(=O)F)N(C)C: 35.9 ± 0.8
NC(=O)CC(=O)F.[SiH4] → NC(CC(=O)F)O[SiH3]: 36.7 ± 0.6
Cl.O=C(F)CC1CC1 → OC(F)(Cl)CC1CC1: 33.2 ± 0.6
C=CC(=C)C.O=C(F)COC(F)(F)F → C/C=C(/C)CC(OC(F)(F)F)C(=O)F: 48.5 ± 2.2
C[C@@H]1S[C@@]1(N)F.O=C(Cl)CCF → C[C@@H]1S[C@]1(F)N[C@](O)(Cl)CCF: 43.5 ± 0.9
C#N.O=C(F)CBr → N=CO/C(F)=C\Br: 44.3 ± 0.5
C=CC(=N)CS.ClC1(Br)C=CC1 → C=C=C(CS)N[C@H]1C[C@](Cl)(Br)C1: 45.6 ± 0.8
CC(=O)OCC(=O)F.CNC → CN(C)C(C)(O)OCC(=O)F: 35.3 ± 0.8
BO.O=C(F)CC(F)F → BOC(O)(F)CC(F)F: 44.8 ± 0.6
C=C(C)CC(=O)F.CCO → CCOC(C)(C)CC(=O)F: 50.1 ± 0.7
C=CN(C)C.CS(=O)(=O)CC(=O)F → C=S(=O)(CC(=O)F)OCCN(C)C: 76.5 ± 1.0
C#CCCC(=O)F.F → C=C(F)CCC(=O)F: 48.1 ± 0.6
O=C(F)CCF.O=P(O)(O)O → O=P(O)(O)OC(O)(F)CCF: 9.6 ± 0.8
N.O=C(F)CCc1ccccc1 → NC(O)(F)CCc1ccccc1: 35.3 ± 0.8
C/C=C/C#CCl.FC1CNC1=S → CC=C=C=C(Cl)S[C@@H]1NC[C@H]1F: 34.7 ± 0.8
CS.O=C(F)CF → CSC(O)(F)CF: 38.1 ± 0.5
O=C(F)CC1CO1.c1cc[nH]c1 → F/C(=C\[C@@H]1CO1)O[C@H]1C=CNC1: 47.6 ± 0.8
N.O=C(F)COc1ccccc1 → NC1C=CC=C(OCC(=O)F)C1: 68.4 ± 0.9
O=C(F)CCO.c1ccoc1 → OC/C=C(/F)OC1C=COC1: 52.5 ± 0.8
CO.O=C(F)Cc1cccs1 → COC1CC=C(CC(=O)F)S1: 60.0 ± 0.8
C=CCC(=O)F.c1c[nH]cn1 → O=C(F)C/C=C\C1N=CCN1: 60.8 ± 0.8
CCO.O=C(F)CB(O)O → C[C@@H](O)[C@@](O)(F)CB(O)O: 84.1 ± 0.7
C=[N+]=[N-].CC(=O)CC(=O)F → C#[N+][N-]C(O)(F)CC(C)=O: 45.0 ± 0.7
C=CO.N#CCC(=O)F → CC(O)O/C(F)=C/C#N: 29.8 ± 0.6
C=COC.O=CCC(=O)F → COCCO/C=C\C(=O)F: 42.5 ± 0.7